Addition, calculated reaction energy and barrier (gas phase, electronic energies; relative to separate molecules; closed-shell steps only; machine-learned potential)

reaction energy, barrier in kcal/mol
C#[N+][O-].CN(C)c1ccc[nH]1>>C[N+](C)(/C=N\[O-])c1ccc[nH]1  -1.3 ± 0.8  14.3 ± 0.8
C=P.CC(=O)c1ccc[nH]1>>CPC1C=CN=C1C(C)=O  -9.9 ± 0.7  34.9 ± 0.7
COc1ccc[nH]1.CS>>COC1=CC(SC)CN1  -4.7 ± 0.6  38.9 ± 0.6
Nc1ccccc1.O=Cc1ccc[nH]1>>N=C1C=CC=C[C@@H]1[C@]1(C=O)CC=CN1  34.7 ± 1.0  50.5 ± 1.0
CC(=O)O.CC(=O)c1ccc[nH]1>>CC(=O)OC1CC=C(C(C)=O)N1  8.8 ± 0.8  36.8 ± 0.8
C#CCc1ccc[nH]1.C=COC>>COCCC=C=Cc1ccc[nH]1  -27.8 ± 0.8  35.3 ± 0.8
C#CCc1ccc[nH]1.Cl>>C#CC[C@@H]1C=C[C@@H](Cl)N1  4.8 ± 0.6  24.4 ± 0.6
FC(F)c1ccc[nH]1.c1ccoc1>>FC(F)=C1NC=C[C@@H]1[C@H]1CC=CO1  21.9 ± 0.9  62.1 ± 0.9
C=CCc1ccc[nH]1.CNC>>CC(Cc1ccc[nH]1)N(C)C  -23.5 ± 0.8  50.3 ± 0.8
BO.c1c[nH]c(-c2cccs2)c1>>OBC1C=CS/C1=C1\CC=CN1  5.8 ± 0.8  67.7 ± 0.8
C#N.c1c[nH]c(-c2cccs2)c1>>N=Cn1cccc1-c1cccs1  -11.0 ± 0.8  67.4 ± 0.9
O=CO.OB(O)c1ccc[nH]1>>O=CO[B-](O)(O)C1=[NH+]C=CC1  6.2 ± 0.8  19.4 ± 0.8
BC=C=CC=C.CNP(C)C>>B/C=C/C=C\CCNP(C)C  -36.0 ± 0.8  36.3 ± 2.2
CC(=O)c1ccc[nH]1.S>>CC(=O)C1=CC(S)CN1  7.7 ± 0.6  48.7 ± 0.7
C=P.OCc1ccc[nH]1>>CPC1C=NC(CO)=C1  -14.7 ± 0.6  31.0 ± 0.7